Loss of hydrogen chloride, calculated (gas phase, no zero-point energy; products apart; closed-shell steps only; from a machine-learned potential, ±0.6 kcal/mol)

(reaction energy, barrier; kcal/mol)
C[C@@H](Cl)[C@@H]1C(=O)N(C)O[C@@H]1C | C/C=C1/C(=O)N(C)OC1C.Cl | 16.3 | 59.0
CNSCCCl | C=CSNC.Cl | 18.7 | 61.1
CC/C(O)=C(\CCl)OC | C=C(OC)/C(O)=C\C.Cl | 17.6 | 41.7
CCSC(C)(Cl)C(C)C | CCSC(C)=C(C)C.Cl | 15.9 | 36.9
NC1C/C1=C(/C#CF)CCl | C=C(C#CF)C1=CC1N.Cl | 27.0 | 56.4
CB(OC#N)OC(S)Cl | CB(OC#N)OC=S.Cl | 9.3 | 35.9
CCC(O)(Cl)N(C)C | CCC(=O)N(C)C.Cl | -2.8 | 3.7
CCC(=C=N)C(C)(O)Cl | C=C(O)C(=C=N)CC.Cl | 16.5 | 27.1
C[C@@H]1C=NC[C@H]1Cl | CC1=CCN=C1.Cl | 11.3 | 54.4
C[C@](Cl)(N=O)[C@](C)(N)Cl | CC(=N)C(C)(Cl)N=O.Cl | 15.4 | 28.0
CC/C(O)=C(\CCl)OC | C=C(OC)/C(O)=C/C.Cl | 14.0 | 31.5
CC(C(=O)Cl)C1(C)CC1 | CC(=C=O)C1(C)CC1.Cl | 29.3 | 45.7
C[C@@H]1C=NC[C@H]1Cl | CC1C=CN=C1.Cl | 16.0 | 57.8
CNSC(C)(Cl)NC | C=C(NC)SNC.Cl | 17.6 | 22.5
CCC(=C=N)C(C)(O)Cl | CC/C(C#N)=C(\C)O.Cl | -13.7 | 23.8